Calculated reactions, lowest barriers found (gas phase, no zero-point energy; reactants and products apart; machine-learned potential, ±0.03 eV)

{
  "reactant": "CC1N=CC(=O)SC=C1Br",
  "reactions_ev": [
    {
      "product": "CC(/N=C\\C=O)=C(\\Br)C=S",
      "barrier": 1.79,
      "reaction_energy": 0.86
    },
    {
      "product": "C[C@@H]1N(C=C=O)[C@@]1(Br)C=S",
      "barrier": 1.92,
      "reaction_energy": 1.83,
      "type": "[3,3] sigmatropic shift"
    },
    {
      "product": "CC(=N/C=C=O)/C(Br)=C\\S",
      "barrier": 1.95,
      "reaction_energy": 0.81
    },
    {
      "product": "CC1=N[C@@H]2C(=O)S[C@@H]2[C@H]1Br",
      "barrier": 2.56,
      "reaction_energy": -0.94
    },
    {
      "product": "CC1N=C=C(O)SC=C1Br",
      "barrier": 3.06,
      "reaction_energy": 1.56,
      "type": "[1,3] hydrogen shift"
    },
    {
      "product": "CC(N=C=C=O)/C(Br)=C\\S",
      "barrier": 3.12,
      "reaction_energy": 2.07
    }
  ]
}

* * *

{
  "reactant": "C[C@@H]1N=CO[C@@]1(N)Cl",
  "reactions_ev": [
    {
      "product": "CC1N=COC1=N.Cl",
      "barrier": 0.85,
      "reaction_energy": 0.38,
      "type": "loss of hydrogen chloride"
    },
    {
      "product": "CC(/N=C\\O)C(=N)Cl",
      "barrier": 2.23,
      "reaction_energy": 0.38
    },
    {
      "product": "C/C(=N/C=O)C(N)Cl",
      "barrier": 2.73,
      "reaction_energy": 0.23
    },
    {
      "product": "C/C(NC=O)=C(\\N)Cl",
      "barrier": 3.2,
      "reaction_energy": 0.09
    }
  ]
}

* * *

{
  "reactant": "N=N[SiH2]C=O.OC1C=CS1",
  "reactions_ev": [
    {
      "product": "N=N[SiH2][C@@H](O)[C@@H]1C=C(O)S1",
      "barrier": 1.33,
      "reaction_energy": -1.21,
      "type": "addition"
    },
    {
      "product": "N=N[SiH2][C@@H](O)O[C@H]1C=CS1",
      "barrier": 1.39,
      "reaction_energy": -0.61,
      "type": "addition"
    }
  ]
}